Isomers by computed energy, eV (electronic energies, gas phase; best shapes found; from a machine-learned potential, ±0.02 eV)

C=CC(=O)CNC=O < CC1OC=NCC1=O < C/C=N\CC(=O)C=O < [C-]#[N+]CC(=O)C(C)O
0.00, 0.25, 0.97, 1.07

CB[C@H]1CNCC(=O)[C@@H]1C < CBC1=C(C)C(CN)OC1 < C=C(BC)C(C)C(=O)CN < CB=C1CO[C@H](CN)[C@@H]1C
0.00, 0.30, 0.34, 1.36

C=C=NCNC=S < C#CNCNC=S < C#CN(C=S)CN < C#CN1CNC1S < C#C[N-]C(S)[NH+]=C
0.00, 0.65, 0.73, 1.73, 2.75

N=CC1CCCCC1 < NC=C1CCCCC1 < NCC1=CCCCC1 < NCC1C=CCCC1 < N[C@H]1[C@@H]2CCCC[C@H]12 < [NH3+][C@H]1[C-]2CCCC[C@@H]21
0.00, 0.05, 0.19, 0.26, 0.61, 3.79

CBC(=O)C(C)=C=CC < CBC(C)(C#CC)C=O < BC(C)(C#CC)C(C)=O < C[BH2-]C(C)(C#[O+])C#CC
0.00, 0.04, 0.45, 1.20

CC1=NCCSC1(O)P < CC1=C(P)SCCN1O < CC1C(=P)SCCN1O < C=CN(O)C(C)C(P)=S
0.00, 1.32, 1.41, 2.14

NC1COC=CO1 < N=CCOCC=O < C1OC[C@@H]2N[C@H]1O2 < [O-]C1C[OH+]CC=N1
0.00, 0.49, 0.83, 3.36

C/C(F)=C(Cl)/N=C\N < CC(F)/C(Cl)=N\C=N < C/C(F)=C(\Cl)NC=N < C[C@]1(F)C(Cl)=N[C@@H]1N
0.00, 0.08, 0.09, 0.30

CC1(NS)CCOC=N1 < C=CC(C)(NS)NC=O < C=CC(C)(/N=C\O)NS < CCO/C=N\C(C)=N\S < C=NC(C)(CC=O)NS
0.00, 0.21, 0.61, 0.62, 0.77

CCN1CC=CB1C < CC[N+]1=CC=C[BH-]1C < CC[N+]1=CCC=[B-]1C
0.00, 0.95, 1.29